[R]CC(N)=O with methanethiol (addition): calculated barriers against R (gas phase, no zero-point energy; relative to separate molecules; lowest routes found; ±2 kJ/mol)

R = methylsulfinyl: CS.CS(=O)CC(N)=O → CSC(N)(O)CS(C)=O

barrier, kJ/mol
CS.NC(=O)CS → CSC(N)(O)CS: 120
CS.NCC(N)=O → CSC(N)(O)CN: 124
CS.NC(=O)CC(F)F → CSC(N)(O)CC(F)F: 133
CC(N)=O.CS → CSC(C)(N)O: 137
CS.NC(=O)CBr → CSC(N)(O)CBr: 141
CS.CS(=O)CC(N)=O → CSC(N)(O)CS(C)=O: 144
CCC(N)=O.CS → CCC(N)(O)SC: 147
CC#CCC(N)=O.CS → CC#CCC(N)(O)SC: 151
CS.NC(=O)CF → CSC(N)(O)CF: 152
CS.NC(=O)CCCO → CSC(N)(O)CCCO: 153